Calculated barriers (gas phase, no zero-point energy; from a machine-learned potential, ±4 kJ/mol)

product, barrier (kJ/mol)

COC(=O)NC(=S)NC(C)C
CC(C)N=C=S.COC(=N)O	196
CO/C(O)=N\C(=S)NC(C)C	233
CO/C([O-])=N/C(=S)[NH2+]C(C)C	240
CC(C)N=C=S.COC(N)=O	254
CC(C)NC(=S)N=C=O.CO	259
COC1(O)NC(=S)N1C(C)C	269

S=C(NCc1ccccc1)NC1CC1
S/C(=N/C1CC1)NCc1ccccc1	163
[S-]/C(=N\C1CC1)[NH2+]Cc1ccccc1	212
C1=C[C@H]2CN=C(NC3CC3)S[C@@H]2C=C1	358

COC(=O)NC(=S)NS(C)(=O)=O
COC(=O)N=C=S.CS(=N)(=O)O	218
CO/C([O-])=N/C(=S)[NH2+]S(C)(=O)=O	247
CO.CS(=O)(=O)NC(=S)N=C=O	247
C.COC(=O)NC(=S)N=S(=O)=O	414